Loss of methylamine, calculated barrier and reaction energy (electronic energies, gas phase; products apart; closed-shell steps only; ±3 kJ/mol)

barrier, reaction energy in kJ/mol
CNSC1=C(NO)C1Cl>>CN.O/N=C1\C(=S)C1Cl  142  +44
C/C=C(\OC)C(N)NC>>C/C=C(/C=N)OC.CN  232  +69
CNC(C)(C)CCN>>C=C(C)CCN.CN  281  +77
CC(N)(CN)CC(N)=O>>CC(=N)CC(N)=O.CN  431  +80